Lowest calculated barriers found (gas phase, no zero-point energy; products apart; from a machine-learned potential)

# NCOC(CO)N=O
→ C=O.NCO/C=N\O: reaction energy 3.3 ± 0.6 kcal/mol, activation energy 31.6 ± 0.6 kcal/mol
→ C=O.NCO/C=N/O: reaction energy -0.6 ± 0.6 kcal/mol, activation energy 33.9 ± 0.6 kcal/mol
→ NCN=O.O=CCO: reaction energy 8.7 ± 0.6 kcal/mol, activation energy 46.5 ± 0.6 kcal/mol
→ NCO/C(CO)=N/O: reaction energy -22.2 ± 0.6 kcal/mol, activation energy 64.3 ± 0.6 kcal/mol


# O=CON1C[C@@H]2OC[C@@H]21
→ C1=N[C@H]2CO[C@@H]12.O=CO: reaction energy -19.2 ± 0.6 kcal/mol, activation energy 38.4 ± 0.6 kcal/mol
→ C1=COCC=N1.O=CO: reaction energy -53.2 ± 0.6 kcal/mol, activation energy 40.5 ± 2.1 kcal/mol
→ O=CON1C=CC1CO: reaction energy -10.9 ± 0.6 kcal/mol, activation energy 65.7 ± 0.7 kcal/mol


# C[C@@H](N)/C=C/[C@@H](N)O
→ CC(N)/C=C/C=O.N: reaction energy 6.2 ± 0.6 kcal/mol, activation energy 42.0 ± 0.6 kcal/mol
→ CC(N)/C=C/C=N.O: reaction energy 9.5 ± 0.6 kcal/mol, activation energy 50.5 ± 0.6 kcal/mol
→ C[C@@H]([NH3+])/[C-]=C/[C@@H](N)O: reaction energy 65.9 ± 0.6 kcal/mol, activation energy 68.7 ± 0.6 kcal/mol
→ C[C@@H](N)C[C@@H]1O[C@@H]1N: reaction energy 9.0 ± 0.6 kcal/mol, activation energy 72.8 ± 0.6 kcal/mol
→ C=C/C=C/C(N)O.N: reaction energy 13.2 ± 0.6 kcal/mol, activation energy 74.4 ± 0.6 kcal/mol